Ring closure (ring of 4): 6 computed examples (gas phase, electronic energies; ±0.5 kcal/mol)

(barrier; kcal/mol)
C#CC(Cl)C[O-]>>[CH-]=C1OCC1Cl  17.8
C=C(/N=C/S)NC>>CNC1=NC(S)C1  31.2
C=C(C)C(=C=CO)CF>>CC1=C(CF)/C(=C\O)C1  36.7
C=N/C(C)=C1/CN1>>CC1=NCC12CN2  38.6
C/C(Cl)=C(/CN)N=C=O>>CC1(Cl)C(=O)N=C1CN  44.5
C=C([SiH3])/C=C/C>>CC1C=C([SiH3])C1  44.9